Calculated reaction energies (gas phase, no zero-point energy; ±0.5 kcal/mol)

reaction, reaction energy (kcal/mol)
FC#CS[SiH]1CC1 >> FC(=C=S)[SiH]1CC1  -10.5